Calculated reactions, lowest barriers found (electronic energies, gas phase; reactants and products apart; from a machine-learned potential)

# C[C@@](O)(Cl)[C@]1(Cl)CC=N1

| product | barrier (kcal/mol) | reaction energy (kcal/mol) |
|---|---|---|
| CC(=O)[C@]1(Cl)C[C@H](Cl)N1 | 33.3 ± 0.7 | -9.7 ± 0.6 |
| C=C/N=C(/Cl)C(C)(O)Cl | 36.4 ± 0.6 | -0.8 ± 0.6 |
| CC(=O)C1(Cl)CC=N1.Cl | 36.5 ± 0.6 | 9.7 ± 0.6 |
| C=C(O)C1(Cl)CC=N1.Cl | 49.4 ± 0.6 | 21.0 ± 0.6 |
| CC(=O)Cl.ClC1=NCC1 | 56.3 ± 0.6 | 6.7 ± 0.6 |
| CC(O)(Cl)C1=CC=N1.Cl | 65.1 ± 0.7 | 52.9 ± 0.6 |
| C=C(O)Cl.ClC1=NCC1 | 67.5 ± 0.7 | 27.3 ± 0.6 |

---

# C=C/C(=N\CN)C(C)(C)Cl

| product | barrier (kcal/mol) | reaction energy (kcal/mol) |
|---|---|---|
| C/C=C(\N=C\N)C(C)(C)Cl | 31.4 ± 0.7 | -15.3 ± 0.7 |
| CC1NCN=C1C(C)(C)Cl | 53.2 ± 0.7 | -17.9 ± 0.7 |

---

# CC(=O)C(CO)SCN

| product | barrier (kcal/mol) | reaction energy (kcal/mol) |
|---|---|---|
| C[C@@]1(O)NCS[C@@H]1CO | 36.2 ± 0.7 | -6.8 ± 0.6 |
| C=N.CC(=O)C(S)CO | 44.9 ± 0.7 | 20.8 ± 0.6 |
| C/C(O)=C(/CO)SCN | 53.6 ± 0.6 | 7.9 ± 0.6 |
| C/C([O-])=C\[SH+]CN.C=O | 61.9 ± 0.6 | 66.4 ± 0.6 |
| C/C(O)=C(\CO)SCN | 69.0 ± 0.7 | 5.9 ± 0.6 |
| C.O=C1NCSC1CO | 90.7 ± 0.6 | -7.3 ± 0.6 |

---

# C=CC(C)OP.Cc1nc(F)c(O)o1

| product | barrier (kcal/mol) | reaction energy (kcal/mol) |
|---|---|---|
| CC1=N[C@@](F)([C@H](C)[C@@H](C)OP)C(=O)O1 | 22.2 ± 1.0 | -44.6 ± 1.0 |
| CC1=N[C@@](F)(CC[C@H](C)OP)C(=O)O1 | 22.3 ± 1.0 | -44.0 ± 1.0 |
| CC1=N[C@@](F)(CC[C@@H](C)OP)C(=O)O1 | 22.8 ± 1.0 | -44.2 ± 1.0 |
| C/C(O)=N/C(F)=C=O.C=CC(C)OP | 41.6 ± 1.0 | 22.5 ± 1.0 |
| C=C[C@@H](C[C@@]1(C)N=C(F)[C@H](O)O1)OP | 60.5 ± 1.0 | -15.4 ± 1.0 |

---

# C/C=C\CC(C)(O)CC

| product | barrier (kcal/mol) | reaction energy (kcal/mol) |
|---|---|---|
| C=CCC.CCC(C)=O | 46.5 ± 0.4 | 11.8 ± 0.4 |
| C=C(CC)C/C=C\C.O | 70.1 ± 0.4 | 16.4 ± 0.4 |
| C/C=C\C/C(C)=C/C.O | 71.5 ± 0.4 | 15.4 ± 0.4 |
| CC[C@@H]1C[C@@](C)(CC)O1 | 71.5 ± 0.4 | 5.2 ± 0.4 |
| CC[C@@]1(C)CC[C@@H](C)O1 | 78.4 ± 0.4 | -11.2 ± 0.4 |
| C/C=C\C.CCC(C)=O | 85.8 ± 0.4 | 10.4 ± 0.4 |
| CC[C@@H]1CC[C@](C)(O)C1 | 100.7 ± 0.4 | -14.5 ± 0.4 |

---

# C=C(CC)C(=S)S

| product | barrier (kcal/mol) | reaction energy (kcal/mol) |
|---|---|---|
| CCC1=C(S)SC1 | 33.2 ± 0.5 | 6.7 ± 0.5 |